Computed reactions and their energies (gas phase, no zero-point energy; reactants and products apart; closed-shell steps only; machine-learned potential)

Reactant: CN(C)/C=C/[N+](=O)[O-].FB(F)F
Product: CN(C)/C=C(/[N+](=O)O)[B-](F)(F)F
Reaction energy: 0.12 ± 0.04 eV

* * *

Reactant: CC1C(=N)C(=C=O)CSN1C
Product: CC1C(N)=C2CSN1CC2=O
Reaction energy: 0.99 ± 0.03 eV

Reactant: CC1C(=N)C(=C=O)CSN1C
Product: CCN(C)SCC(=C=O)C#N
Reaction energy: 0.27 ± 0.03 eV

* * *

Reactant: C/C=C1\COCC(O)C1
Product: C=C(CC)COCC=O
Reaction energy: 0.68 ± 0.02 eV

Reactant: C/C=C1\COCC(O)C1
Product: C=C(CC)CC(O)C=O
Reaction energy: 0.06 ± 0.02 eV

Reactant: C/C=C1\COCC(O)C1
Product: C/C=C1/C=CCOC1.O
Reaction energy: 0.49 ± 0.02 eV

Reactant: C/C=C1\COCC(O)C1
Product: C=CC(=C)CC(O)CO
Reaction energy: 0.48 ± 0.02 eV

Reactant: C/C=C1\COCC(O)C1
Product: C/C=C(/CC=O)COC
Reaction energy: 0.61 ± 0.02 eV

* * *

Reactant: C=C=C(C)C(=N)C(N)=O
Product: C#C/C(C)=C(\N)C(N)=O
Reaction energy: 0.03 ± 0.03 eV

Reactant: C=C=C(C)C(=N)C(N)=O
Product: C=C=C(C)C(=N)C(=N)O
Reaction energy: 0.61 ± 0.03 eV

Reactant: C=C=C(C)C(=N)C(N)=O
Product: CC1=C(C)C(=N)C(=O)N1
Reaction energy: -1.33 ± 0.03 eV

Reactant: C=C=C(C)C(=N)C(N)=O
Product: CC1=C(C)C(=N)C(=N)O1
Reaction energy: -0.73 ± 0.03 eV